Lowest calculated barriers found (electronic energies, gas phase; products apart; closed-shell steps only)

From C=C(N)N(C=O)CCC
- C=C=N.CCC/N=C/O: barrier 47.7 ± 0.6 kcal/mol; energy change 38.6 ± 0.6 kcal/mol
- CCCN(C=O)C(C)=N: barrier 56.6 ± 0.6 kcal/mol; energy change -5.5 ± 0.6 kcal/mol
- C/C(N)=N/C=O.C=CC: barrier 57.0 ± 0.6 kcal/mol; energy change 10.5 ± 0.6 kcal/mol
- C/C(N)=N\C=O.C=CC: barrier 58.4 ± 0.6 kcal/mol; energy change 14.4 ± 0.6 kcal/mol
- C#CN.CCC/N=C/O: barrier 72.9 ± 0.6 kcal/mol; energy change 52.7 ± 0.6 kcal/mol

From C[C@@H]1C=C[C@H]2S[C@@]12C
- CC1=CC=CC1(C)S: barrier 42.0 ± 0.6 kcal/mol; energy change -1.3 ± 0.6 kcal/mol
- CC1=C(S)C=CC1C: barrier 51.4 ± 2.1 kcal/mol; energy change -2.1 ± 0.6 kcal/mol
- CC1=C(C)C(S)C=C1: barrier 54.1 ± 0.6 kcal/mol; energy change -2.3 ± 0.6 kcal/mol
- C=C1[C@H](C)C=C[C@H]1S: barrier 57.3 ± 0.6 kcal/mol; energy change 5.3 ± 0.6 kcal/mol
- CC1=CC=CSC1C: barrier 63.5 ± 0.6 kcal/mol; energy change -5.5 ± 0.6 kcal/mol
- CC1=C(C)SC=CC1: barrier 63.6 ± 0.6 kcal/mol; energy change -2.4 ± 0.6 kcal/mol
- C=C1SC=CCC1C: barrier 73.7 ± 0.6 kcal/mol; energy change -0.2 ± 0.6 kcal/mol

From C[C@@H](F)N1CC[C@@H]1C
- C=CCCNC(C)F: barrier 65.4 ± 2.1 kcal/mol; energy change -2.6 ± 0.6 kcal/mol
- C=CC.C=NC(C)F: barrier 66.2 ± 2.1 kcal/mol; energy change 18.4 ± 0.6 kcal/mol
- C/C=N/C(C)F.C=C: barrier 66.5 ± 2.1 kcal/mol; energy change 15.3 ± 0.6 kcal/mol
- C/C=N/CCC(C)F: barrier 74.8 ± 0.6 kcal/mol; energy change -5.8 ± 0.6 kcal/mol
- C=CF.CC1CCN1: barrier 76.9 ± 0.6 kcal/mol; energy change 33.1 ± 0.6 kcal/mol